Isomers by computed energy, kJ/mol (gas phase, electronic energies; best shapes found; from a machine-learned potential)

CO[C@H]1C(=O)C[C@@H]1C < COC1=C(O)CC1C < C=CC/C(O)=C\OC
0, 47 ± 1, 48 ± 1

N=C1BCCN=C1 < N#CC(=[NH2+])[BH-]1CC1 < NC1=C=NCCB1
0, 9 ± 2, 97 ± 2

C=C(N)CCC(C)=O < CC1CCC(=N)CO1 < CC1CCC(N)=CO1 < C/C=C/CC(N)C=O < C/C=C\CC(N)C=O < C=CCC/C(N)=C\O < CCC(C)OC=C=N
0, 16 ± 2, 21 ± 2, 59 ± 2, 61 ± 2, 93 ± 2, 160 ± 2

C=C(C)CCP(F)/N=C\C < C[C@H]1N=PCC[C@@]1(C)CF < CC1C=C(CF)CCPN1 < C[C@H]1C[C@H](CF)CCP=N1 < C=C(CF)CCP/N=C\C < C=C(CF)CC/P=[NH+]/[CH-]C
0, 67 ± 3, 82 ± 3, 87 ± 3, 145 ± 3, 216 ± 3